Computed barriers for different R in [R]CC=C=O with phosphine (addition) (electronic energies, gas phase; relative to separate molecules; lowest routes found; machine-learned potential, ±0.6 kcal/mol)

R = carboxy: O=C=CCC(=O)O.P → O=C(O)CCC(=O)P

| R | barrier relative to R = H (kcal/mol) | reaction energy (kcal/mol) |
|---|---|---|
| silyl | +2.2 | -27.7 |
| dimethylphosphino | +5.2 | -27.0 |
| carboxy | +0.8 | -28.6 |
| H | 0.0 | -27.6 |
| allyl | +5.2 | -27.1 |
| trifluoromethyl | +6.2 | -28.2 |
| trifluoromethoxy | +4.7 | -27.1 |
(R = H: 42.8 kcal/mol)